Computed reactions, easiest found (electronic energies, gas phase; products apart; closed-shell steps only; machine-learned potential)

C[Si](C)(C)CO/C=C/C1CC1
→ C=C/C=C\COC[Si](C)(C)C: activation energy 59 ± 1 kcal/mol, energy change -5 ± 1 kcal/mol
→ C=C(C)/C=C/OC[Si](C)(C)C: activation energy 70 ± 2 kcal/mol, energy change -13 ± 1 kcal/mol
→ C=[Si](C)C.CO/C=C/C1CC1: activation energy 97 ± 1 kcal/mol, energy change 51 ± 1 kcal/mol


C[C@H]1C(=C=O)[C@H]1S[SiH3]
→ CCC(=C=C=O)S[SiH3]: activation energy 58 ± 2 kcal/mol, energy change -7 ± 1 kcal/mol
→ C/C=C(\C=C=O)S[SiH3]: activation energy 59 ± 1 kcal/mol, energy change -20 ± 1 kcal/mol


ON(C#CF)CCC1NS1
→ ON(C#CF)CC/C=[NH+]/[S-]: activation energy 28 ± 1 kcal/mol, energy change 0 ± 1 kcal/mol
→ C=CC1NS1.ON=C=CF: activation energy 39 ± 1 kcal/mol, energy change -5 ± 1 kcal/mol
→ OC(F)=C=NCCC1NS1: activation energy 47 ± 1 kcal/mol, energy change -59 ± 1 kcal/mol
→ N=C(S)CCN(O)C#CF: activation energy 47 ± 2 kcal/mol, energy change -20 ± 1 kcal/mol
→ ON(C#CF)CC/C=N/S: activation energy 57 ± 1 kcal/mol, energy change -7 ± 1 kcal/mol